Calculated start, saddle point and product (gas phase, electronic energies; ±3 kJ/mol)

CC1CCC(O)=C(O)S1 → CC1CCC(O)=C([O-])[SH+]1 ([1,3] hydrogen shift)

Reactant (Å):
C 0.97 -1.59 1.95
C 0.33 -0.92 0.75
C -0.55 0.25 1.14
C -1.36 0.81 -0.02
C -0.56 1.00 -1.27
O -1.25 1.64 -2.26
C 0.69 0.57 -1.47
O 1.31 0.87 -2.67
S 1.67 -0.35 -0.34
H 1.53 -0.86 2.54
H 0.20 -2.02 2.59
H 1.66 -2.38 1.65
H -0.25 -1.65 0.18
H -1.24 -0.07 1.92
H 0.08 1.03 1.57
H -1.79 1.78 0.25
H -2.20 0.16 -0.26
H -0.67 1.70 -3.02
H 1.77 0.09 -2.98

Transition state (Å), 231 kJ/mol above it:
C 0.97 -1.77 1.65
C 0.37 -0.89 0.57
C -0.48 0.25 1.14
C -1.28 1.04 0.10
C -0.61 1.23 -1.22
O -1.46 1.66 -2.21
C 0.63 0.85 -1.54
O 1.26 0.69 -2.67
S 1.66 -0.00 -0.35
H 1.55 -1.18 2.35
H 0.18 -2.27 2.20
H 1.62 -2.53 1.23
H -0.20 -1.47 -0.16
H -1.18 -0.18 1.86
H 0.18 0.91 1.70
H -1.58 2.00 0.53
H -2.22 0.51 -0.12
H -0.95 1.64 -3.03
H 1.88 -0.44 -1.77

Product (Å), at 162 kJ/mol:
C 1.01 -1.73 1.74
C 0.38 -0.94 0.61
C -0.47 0.23 1.07
C -1.32 0.84 -0.04
C -0.61 1.25 -1.29
O -1.45 2.01 -2.10
C 0.60 0.96 -1.79
O 1.28 1.18 -2.78
S 1.66 -0.18 -0.44
H 1.59 -1.07 2.39
H 0.22 -2.18 2.35
H 1.66 -2.52 1.38
H -0.21 -1.59 -0.04
H -1.13 -0.12 1.87
H 0.18 0.99 1.51
H -1.82 1.72 0.35
H -2.11 0.13 -0.30
H -0.96 2.23 -2.90
H 1.84 -1.17 -1.32

Changing bonds at start, saddle and product (Å; atoms numbered as listed): O8–H19 0.96, 1.57, 2.82; S9–H19 2.68, 1.50, 1.34


C=C/C(=N\C)C(C)(C)OC → C=N/C(=C\C)C(C)(C)OC ([1,5] hydrogen shift)

Reactant (Å):
C -2.00 0.66 1.95
C -0.73 0.50 1.58
C -0.30 -0.48 0.54
N -0.57 -1.72 0.50
C -1.33 -2.36 1.56
C 0.50 0.11 -0.63
C -0.49 0.78 -1.58
C 1.31 -0.95 -1.35
O 1.36 1.08 -0.00
C 2.15 1.86 -0.86
H -2.27 1.41 2.68
H -2.79 0.08 1.51
H 0.05 1.13 1.99
H -2.36 -2.49 1.23
H -1.34 -1.81 2.50
H -0.92 -3.35 1.72
H -1.22 0.04 -1.91
H 0.01 1.19 -2.45
H -1.02 1.59 -1.07
H 2.05 -1.38 -0.67
H 1.81 -0.53 -2.22
H 0.65 -1.75 -1.67
H 2.83 1.25 -1.46
H 1.55 2.48 -1.53
H 2.75 2.50 -0.22

Transition state (Å), 148 kJ/mol above it:
C -1.83 0.07 2.38
C -0.92 0.49 1.38
C -0.42 -0.38 0.41
N -0.50 -1.70 0.57
C -1.43 -2.22 1.40
C 0.50 0.14 -0.69
C -0.38 0.76 -1.78
C 1.37 -0.97 -1.27
O 1.31 1.13 -0.05
C 2.11 1.92 -0.90
H -1.79 0.61 3.33
H -2.84 -0.20 2.11
H -0.31 1.37 1.56
H -2.48 -2.08 1.17
H -1.48 -1.27 2.42
H -1.20 -3.23 1.75
H -1.10 0.01 -2.13
H 0.21 1.08 -2.63
H -0.93 1.61 -1.38
H 2.01 -1.39 -0.49
H 1.98 -0.58 -2.08
H 0.74 -1.77 -1.66
H 2.77 1.32 -1.52
H 1.52 2.58 -1.54
H 2.73 2.54 -0.24

Product (Å), at -4 kJ/mol:
C -1.30 -0.18 2.88
C -0.55 0.29 1.67
C -0.36 -0.39 0.53
N -0.85 -1.70 0.31
C -2.10 -1.90 0.42
C 0.52 0.11 -0.60
C -0.27 0.09 -1.91
C 1.75 -0.80 -0.70
O 0.91 1.43 -0.24
C 1.59 2.17 -1.23
H -0.72 0.04 3.78
H -2.25 0.34 2.99
H -0.06 1.25 1.74
H -2.81 -1.10 0.63
H -1.50 -1.25 2.86
H -2.48 -2.90 0.28
H -0.65 -0.91 -2.09
H 0.36 0.37 -2.75
H -1.11 0.78 -1.85
H 2.34 -0.71 0.21
H 2.37 -0.52 -1.55
H 1.44 -1.83 -0.82
H 2.46 1.64 -1.62
H 0.94 2.44 -2.06
H 1.93 3.08 -0.75

Changing bonds at start, saddle and product (Å; atoms numbered as listed): C5–H15 1.09, 1.39, 2.60; C1–H15 2.62, 1.39, 1.09


N[C@@H]1O[C@@](Cl)(Br)ON1CF → N/C=[N+](\[O-])CF.O=C(Cl)Br (retro-[3+2] cycloaddition)

Reactant (Å):
N -1.17 -1.76 -0.41
C -0.93 -0.46 0.07
O -0.78 0.57 -0.97
C 0.54 0.60 -1.29
Cl 0.90 -0.16 -2.86
Br 1.13 2.47 -1.39
O 1.24 -0.11 -0.31
N 0.33 -0.39 0.76
C 0.40 0.68 1.73
F 1.54 0.52 2.47
H -0.35 -2.13 -0.89
H -1.96 -1.78 -1.04
H -1.76 -0.11 0.68
H -0.46 0.57 2.39
H 0.44 1.67 1.28

Transition state (Å), 42 kJ/mol above it:
N -0.88 -1.84 -0.48
C -0.84 -0.75 0.29
O -0.88 0.77 -0.97
C 0.33 0.73 -1.33
Cl 0.68 -0.11 -2.91
Br 1.21 2.51 -1.43
O 1.17 -0.08 -0.35
N 0.35 -0.29 0.74
C 0.35 0.78 1.70
F 1.07 0.40 2.80
H -0.09 -1.99 -1.10
H -1.78 -2.07 -0.87
H -1.72 -0.53 0.87
H -0.67 0.99 2.02
H 0.81 1.66 1.26

Product (Å), at -3 kJ/mol:
N -0.69 -2.02 -0.31
C -0.78 -1.06 0.63
O -0.92 1.25 -1.43
C 0.12 1.24 -1.97
Cl 0.55 0.11 -3.22
Br 1.46 2.58 -1.72
O 1.22 -0.26 -0.10
N 0.21 -0.22 0.73
C 0.20 0.82 1.74
F 1.05 0.48 2.76
H 0.08 -1.88 -0.95
H -1.51 -2.49 -0.62
H -1.61 -1.01 1.30
H -0.81 0.92 2.14
H 0.56 1.73 1.27

Changing bonds at start, saddle and product (Å; atoms numbered as listed): C2–O3 1.47, 1.97, 3.10; C4–O7 1.40, 1.53, 2.64